Isomers, calculated energies in kJ/mol (electronic energies, gas phase; best shapes found; machine-learned potential)

| isomer | energy |
|---|---|
| C/N=C(\C#N)C=O | 0 |
| C=N/C(C#N)=C/O | 2 ± 2 |
| C=NC(=C=N)C=O | 88 ± 2 |
| C=NC1(C=O)C=N1 | 158 ± 2 |

| isomer | energy |
|---|---|
| NC1COCO1 | 0 |
| C=C(N)OCO | 15 ± 2 |
| NCOCC=O | 31 ± 2 |
| COCOC=N | 35 ± 2 |
| N=CCOCO | 39 ± 2 |
| N/C=C/OCO | 56 ± 2 |

| isomer | energy |
|---|---|
| BC(C=O)c1cccs1 | 0 |
| [BH3-]C(C#[O+])c1cccs1 | 85 ± 3 |
| BC1C(=O)/C1=C\C=C/S | 242 ± 3 |

| isomer | energy |
|---|---|
| CCC(=O)N(CC)CC | 0 |
| C/C=C(\O)N(CC)CC | 113 ± 3 |
| C/C=C(/O)N(CC)CC | 116 ± 3 |
| C/C=C(/[O-])[NH+](CC)CC | 173 ± 3 |

| isomer | energy |
|---|---|
| CCCC(O)(C=O)[SiH2]S | 0 |
| CCCC(O)/C=[O+]\[SiH2][S-] | 21 ± 3 |
| CCCC(=[OH+])C(O)[SiH2][S-] | 66 ± 3 |

| isomer | energy |
|---|---|
| C[C@@H]1CO[C@@H](N(C)O)C1 | 0 |
| C=C(C)CC(O)N(C)O | 42 ± 3 |
| CC(/C=C\N(C)O)CO | 72 ± 3 |

| isomer | energy |
|---|---|
| C[C@@H]1OC(=O)P[C@@]1(C)Cl | 0 |
| CC(=O)C(C)PC(=O)Cl | 23 ± 3 |
| C/C(=P/C(=O)Cl)C(C)O | 84 ± 3 |
| C=C(PC(=O)Cl)C(C)O | 88 ± 3 |
| C[C@@H]1O[C@]1(C)P(Cl)C=O | 100 ± 3 |
| C[C@@H]1O[C@]1(C)PC(=O)Cl | 125 ± 3 |
| C[C@@H]1O[C@]1(C)/P=C(/O)Cl | 195 ± 3 |

| isomer | energy |
|---|---|
| C[Si](C)(C)N(N)P | 0 |
| C[Si](C)(C)[NH2+][N-]P | 140 ± 2 |
| C[Si](C)(C)N([NH3+])[PH-] | 182 ± 2 |

| isomer | energy |
|---|---|
| FP12=NC(CO1)[SiH2][SiH2]C2 | 0 |
| FP1C[SiH2][SiH2]C2CON21 | 284 ± 3 |
| [O-]CC1[N+]#P(F)C[SiH2][SiH2]1 | 385 ± 9 |

| isomer | energy |
|---|---|
| C=C1CCSC(C)C1=C | 0 |
| C=C1C(=C)[C@@H](C)S[C@@H]1C | 4 ± 3 |
| C=C1[C@@H](C)S[C@@H]2C[C@]12C | 27 ± 3 |